[1,2] hydrogen shift, calculated (gas phase, electronic energies; closed-shell steps only)

(barrier, reaction energy; kcal/mol)
CC1=C(C(C)O)CNN1 | CC1=C(C(C)O)C[NH2+][N-]1 | 55.5 ± 0.6 | +23.5 ± 0.6
COC(C#CF)OC | COC(=C[C]F)OC | 58.5 ± 0.6 | +2.7 ± 0.6
C[Si](C)(C)N1CC1 | C[Si](C)(C)[NH+]1[CH-]C1 | 65.7 ± 0.5 | +49.5 ± 0.5
CC(C)(C)N1CC1 | CC(C)(C)[NH+]1[CH-]C1 | 66.8 ± 0.5 | +47.5 ± 0.5
CC(C)N1CC1 | CC(C)[NH+]1[CH-]C1 | 66.8 ± 0.4 | +49.9 ± 0.4
OB(O)N1CC1c1ccco1 | OB(O)[NH+]1[CH-]C1c1ccco1 | 70.1 ± 0.8 | +43.4 ± 0.8
CC(=O)CC1CN1Cc1ccccc1 | CC(=O)C[C-]1C[NH+]1Cc1ccccc1 | 71.4 ± 1.0 | +47.4 ± 1.0
CC1([SiH3])CN=CNC1 | CC1([SiH3])CN[C]NC1 | 71.7 ± 0.6 | +23.0 ± 0.6
FC(F)(F)C1CN1C(F)(F)F | FC(F)(F)C1[CH-][NH+]1C(F)(F)F | 73.2 ± 0.8 | +60.5 ± 0.8
FC(F)C1CN1C(F)F | FC(F)[C-]1C[NH+]1C(F)F | 74.8 ± 0.6 | +50.5 ± 0.6